Calculated reactions, lowest barriers found (electronic energies, gas phase; from a machine-learned potential)

{
  "reactant": "C#CC1(CC)CCOC1=C=O",
  "reactions_kcal_mol": [
    {
      "product": "C#C[C@]12CCO[C@@]1(C=O)CC2",
      "barrier": 50.6,
      "reaction_energy": -11.2,
      "error": 2.0
    },
    {
      "product": "CCC1=C=COC#COCC1",
      "barrier": 58.7,
      "reaction_energy": 46.4,
      "error": 0.4,
      "type": "[3,3] sigmatropic shift"
    }
  ]
}